Easiest reactions found, calculated (gas phase, electronic energies; reactants and products apart; closed-shell steps only; ±0.6 kcal/mol)

# C=CC=C.COCOCNC(C)=O

| product | barrier (kcal/mol) | reaction energy (kcal/mol) | kind |
|---|---|---|---|
| COCOCNC1(C)CC=CCO1 | 48.0 | -4.8 | [4+2] cycloaddition |

---

# C/C(F)=N/C(C)CCO

| product | barrier (kcal/mol) | reaction energy (kcal/mol) | kind |
|---|---|---|---|
| C[C@@H]1CCO[C@](C)(F)N1 | 55.5 | -10.6 |  |
| C/C=N\C(C)F.C=CO | 65.3 | 31.8 |  |
| C=CC(C)/N=C(/C)F.O | 74.9 | 14.5 | loss of water |
| C/C=C/CO.CC(=N)F | 75.7 | 20.7 |  |
| C[C@@H]1C[C@H](O)[C@](C)(F)N1 | 99.3 | -11.4 |  |

---

# CO[Si]1(C(C)=N)CN1F

| product | barrier (kcal/mol) | reaction energy (kcal/mol) | kind |
|---|---|---|---|
| C=N[Si](F)(OC)C(C)=N | 18.6 | -116.5 |  |
| C=C(N)[Si]1(OC)CN1F | 70.6 | -0.8 | [1,3] hydrogen shift |

---

# NC1NC2=C1CN2

| product | barrier (kcal/mol) | reaction energy (kcal/mol) | kind |
|---|---|---|---|
| N=C1NC/C1=C/N | 4.4 | -70.1 | ring opening |
| N=C1NC/C1=C\N | 10.2 | -67.4 | ring opening |
| C=C1C(=N)NC1N | 21.0 | -67.8 | ring opening |

---

# B.COCOCc1ccccc1

| product | barrier (kcal/mol) | reaction energy (kcal/mol) | kind |
|---|---|---|---|
| BC1C=C(COCOC)C=CC1 | 16.6 | 2.6 | addition |
| BC1C=CC(COCOC)=CC1 | 16.8 | 2.6 | addition |
| BC1(COCOC)C=CC=CC1 | 18.0 | 3.9 | addition |

---

# COCOCC(F)F.Cl

| product | barrier (kcal/mol) | reaction energy (kcal/mol) | kind |
|---|---|---|---|
| COCOCC(F)Cl.F | 50.9 | 2.7 |  |
| CCl.OCOCC(F)F | 57.5 | -3.9 |  |